Loss of hydrogen fluoride, calculated (gas phase, electronic energies; products apart; closed-shell steps only)

barrier, reaction energy in kJ/mol
CC(F)=C=C(N)CCl | CC#CC(=N)CCl.F | 125 ± 2 | 38 ± 2
O[C@@]1(F)OC[C@H](Cl)S1 | F.O=C1OCC(Cl)S1 | 133 ± 2 | -26 ± 2
CS[C@@](C)(CF)[C@H](N)F | CSC(C)(C=N)CF.F | 171 ± 3 | 57 ± 3
CCC[C@@H]1N[C@](C)(F)CCO1 | CCCC1N=C(C)CCO1.F | 173 ± 3 | 43 ± 3
CC(F)=C=C(N)CCl | CC#C/C(N)=C/Cl.F | 174 ± 2 | 34 ± 2
C=C1CCC1(F)NO[SiH3] | C=C1CC/C1=N\O[SiH3].F | 201 ± 3 | 17 ± 3
FC12CCC=C1NCS2 | C1=CC2=C(C1)SCN2.F | 210 ± 3 | 62 ± 3
CSC(C)(F)CF | C=C(CF)SC.F | 231 ± 2 | 70 ± 2
BN[C@@H](F)[C@@]1(Cl)C[C@@H]1N | B/N=C\[C@@]1(Cl)C[C@@H]1N.F | 232 ± 3 | 85 ± 3
C[C@@H]1C=C(Cl)[C@](C)(F)CC1 | CC1=CCC(C)C=C1Cl.F | 240 ± 3 | 58 ± 3
NC[C@@]1(F)P[C@@H]1C=O | F.NCC1=PC1C=O | 241 ± 2 | 64 ± 2
C=C(Cl)C1(C(F)CC)CC1 | C=C(Cl)C1(/C=C/C)CC1.F | 251 ± 3 | 62 ± 3
N/C=N\C(O)CF | C=C(O)/N=C\N.F | 266 ± 2 | 29 ± 2
C=C(F)C(C)(F)C(=S)CC | C=C(F)C(=C)C(=S)CC.F | 275 ± 3 | 48 ± 3
C[C@@H]1[SiH2][C@@H]1F | C1[C@H]2[SiH2][C@H]12.F | 367 ± 2 | 57 ± 2